Isomers, calculated energies in kJ/mol (gas phase, no zero-point energy; best shapes found; machine-learned potential)

CC(C)C1(Cl)C=NPC1  0
CC(C)C(Cl)(C#N)CP  33 ± 3
CC(C)C1(Cl)[C]NPC1  132 ± 3
C[C@@H]1CN[C][C@]1(Cl)CP  182 ± 3

N#CC1=NCC(=O)C(Cl)C=N1  0
N#CC1=NC=C(Cl)[C@H]2O[C@H]2N1  67 ± 3
N#CC1=N[C@@H]2O[C@@H]2[C@H](Cl)C=N1  95 ± 3
N#CC1=N[C@@H]2[C@@H](Cl)[C@@H]2OC=N1  99 ± 3
N#CC1/N=C\O/C=C(Cl)\C=N/1  104 ± 3
N#CC1=N[C@H]2O[C@@H](C=N1)[C@@H]2Cl  106 ± 3

O=C=N[C@@]12C[C@H]3C=C[C@@H]1[C@@H]2C3  0
C=CC1C=CC=C(N=C=O)C1  33 ± 3
C=CC1(N=C=O)C=CC=CC1  44 ± 3
C[C@@H]1[C@H]2C=C[C@]1(N=C=O)C=C2  72 ± 3
C=C1[C@@H]2C=CC[C@@]1(N=C=O)C2  79 ± 3
C=C[C@@]1(N=C=O)C=C[C@H]2C[C@H]21  94 ± 3
C=C1[C@@H]2C=CCC[C@]12N=C=O  124 ± 3

S=C1CPCS1  0
SC1=CPCS1  31 ± 2
S=C(S)C1CP1  76 ± 2
C/P=C\C(=S)S  84 ± 2
[S-]C1=CPC[SH+]1  177 ± 2

C=c1snc(NC)c1=C  0
C=c1s[nH]/c(=N/C)c1=C  65 ± 3
C=C1C(C)=S=N/C1=N\C  66 ± 3
C=CC(=C)SN=C=NC  115 ± 3
C=C1[S+]=NC([N-]C)=C1C  158 ± 9
C=[NH+][C-]1NSC(=C)C1=C  185 ± 3
C=C1C/C1=C(/N=S)NC  276 ± 9

N/N=C(/CS)CCl  0
NN/C(=C\S)CCl  41 ± 2
C=C(NN)C(S)Cl  52 ± 2
[NH3+]N/C(=C\[S-])CCl  96 ± 2